Lowest calculated barriers found (gas phase, no zero-point energy; relative to separate molecules; machine-learned potential, ±0.9 kcal/mol)

**CC(=O)O.N#C/C=C\c1ccco1**

| product | barrier (kcal/mol) | reaction energy (kcal/mol) |
|---|---|---|
| CC(=O)OC(CC#N)c1ccco1 | 37.3 | -9.8 |
| C[C@]1(O)N=C=C[C@@H](c2ccco2)O1 | 60.3 | 55.0 |